Calculated reactions, lowest barriers found (gas phase, no zero-point energy; products apart; closed-shell steps only)

NCCOO
  C=N.C=O.O   barrier 38.3 ± 2.0 kcal/mol, reaction energy -26.6 ± 0.3 kcal/mol
  NCC=O.O   barrier 63.7 ± 2.0 kcal/mol, reaction energy -56.1 ± 0.3 kcal/mol
  C=CN.OO   barrier 66.2 ± 0.4 kcal/mol, reaction energy 14.0 ± 0.3 kcal/mol

OCOO
  C=[O+][O-].O   barrier 48.0 ± 0.2 kcal/mol, reaction energy 46.6 ± 0.2 kcal/mol
  [O-][OH+]CO   barrier 51.0 ± 0.2 kcal/mol, reaction energy 39.6 ± 0.2 kcal/mol
  C=O.OO   barrier 51.8 ± 0.2 kcal/mol, reaction energy 20.2 ± 0.2 kcal/mol
  O.O=CO   barrier 59.0 ± 0.3 kcal/mol, reaction energy -70.8 ± 0.2 kcal/mol
  O=COO.[H][H]   barrier 85.2 ± 0.2 kcal/mol, reaction energy 13.2 ± 0.2 kcal/mol